Computed reactions, easiest found (gas phase, no zero-point energy; products apart; ±2 kJ/mol)

# CON(C=O)C(C)O
  CC=O.CO/N=C/O   Ea = 110 kJ/mol; ΔE = +85 kJ/mol  (loss of acetaldehyde)
  C=CO.CO/N=C/O   Ea = 222 kJ/mol; ΔE = +124 kJ/mol
  C=O.CC(O)/N=C\O   Ea = 236 kJ/mol; ΔE = -55 kJ/mol  (loss of formaldehyde)
  C=CN(C=O)OC.O   Ea = 292 kJ/mol; ΔE = +68 kJ/mol  (loss of water)